Computed activation energies (electronic energies, gas phase; relative to separate molecules; closed-shell steps only)

reaction, barrier (eV)
CC[C@@](C)(N)[C@H](C)[C@@H]1C[C@@H]1C>>C=CCC[C@@H](C)[C@](C)(N)CC,3.43 ± 0.09
CC[C@@](C)(N)[C@H](C)[C@@H]1C[C@@H]1C>>CCC(C)=N.CC[C@@H]1C[C@@H]1C,4.25 ± 0.03
CC(N)(/C=C\O)C(=O)Cl>>C[C@@]1(N)[C@H](C=O)[C@@]1(O)Cl,1.37 ± 0.03
CC(N)(/C=C\O)C(=O)Cl>>CC1(N)C=COC1=O.Cl,1.39 ± 0.03
CC(N)(/C=C\O)C(=O)Cl>>C/C(=C\C=O)C(=O)Cl.N,1.44 ± 0.03
CC(N)(/C=C\O)C(=O)Cl>>CC1(/C=C\O)NC1=O.Cl,2.48 ± 0.03
CC(N)(/C=C\O)C(=O)Cl>>C.N/C(=C\C=O)C(=O)Cl,2.93 ± 0.03
CCNSCO.O/C(Cl)=C(\F)Br>>CCNSCO[C@@](O)(Cl)[C@@H](F)Br,2.12 ± 0.04